[3,3] sigmatropic shift, calculated barrier (gas phase, no zero-point energy; closed-shell steps only; from a machine-learned potential, ±3 kJ/mol)

barrier in kJ/mol
CC#CC1OC=NOC1=O>>CC1=C=CC(=O)ON1C=O  191
C=NP1NC=NN1C>>C/N=N/C1CN=PN1  119
COC1=CCOC=CN1C>>C=C[C@@]1(OC)[C@@H](C=O)N1C  142
CC=C=N[C@@H](C)[C@@H](F)C=S>>C/C=C(/N=C/C)S/C=C/F  137
C=NP1NC=NN1C>>CN1P=NCN1C=N  140
CC(=N)OSC(F)=C=O>>CC(=O)NC(=O)C(F)=S  28